Calculated reaction energies (electronic energies, gas phase; products apart; from a machine-learned potential, ±3 kJ/mol)

reaction, reaction energy (kJ/mol)
CC(C)CC(O)(F)C=O>>CC(C)CC(=O)C(O)F,-15
CC(C)CC(O)(F)C=O>>CC(C)CC(=O)C=O.F,42
CC(C)CC(O)(F)C=O>>CC(C)C[C@@]1(F)O[C@@H]1O,67
CC(C)CC(O)(F)C=O>>CC(C)/C=C(/F)C=O.O,89
CC(C)CC(O)(F)C=O>>CC(C)C.O=CC(=O)F,55
C[C@@H]1O[C@@H](S)[C@]2(CO2)S1>>C[C@@H]1O[C@H]2S[C@@]2(CO)S1,-78
C[C@@H]1O[C@@H](S)[C@]2(CO2)S1>>C[C@H](O)S[C@]1(C=S)CO1,46
C[C@@H]1O[C@@H](S)[C@]2(CO2)S1>>C[C@@H]1O[C@@H](S)C(=O)CS1,-100
C[C@@H]1O[C@@H](S)[C@]2(CO2)S1>>C=CO[C@@H](S)[C@@]1(S)CO1,83
O/C=C(\CCl)N1CC1>>C=C(C=O)N1CC1.Cl,22
O/C=C(\CCl)N1CC1>>C/C=N\C(=C\O)CCl,-77
O/C=C(\CCl)N1CC1>>O=CC(CCl)N1CC1,-27
O/C=C(\CCl)N1CC1>>O=C/C(=C\Cl)N1CC1.[H][H],114